Computed reactions and their energies (gas phase, electronic energies; products apart; machine-learned potential, ±1.1 kcal/mol)

Nc1ccc(CC(=[O:1])[NH:2]C[C:3](O)=[O:4])cc1>>Nc1ccc(CC2=[N:2]C[C:3](O)([OH:4])[O:1]2)cc1
broken N2–H5; formed O1–C3, O4–H5
reaction energy +19.7 kcal/mol

Nc1ccc([CH2:1][C:2](=O)[NH:3]CC(=O)O)cc1>>Nc1ccc([CH3:1])cc1.O=C(O)C[N:3]=[C:2]=O
broken C1–C2, N3–H4; formed C1–H4
reaction energy +20.5 kcal/mol